Calculated reaction path (gas phase, no zero-point energy; from a machine-learned potential, ±1.5 kcal/mol)

Cc1ccc(C(C)N=[N+]=[N-])cc1 → CC(=N)c1ccc(C)cc1.N#N (loss of nitrogen)

Start (Å)
C 2.730 0.217 -1.458
C 1.626 1.135 -0.963
N 2.166 2.077 0.064
N 2.391 1.537 1.150
N 2.620 1.138 2.187
C 0.391 0.432 -0.447
C 0.324 -0.943 -0.257
C -0.835 -1.535 0.245
C -1.949 -0.772 0.572
C -3.188 -1.401 1.140
C -1.878 0.612 0.378
C -0.729 1.203 -0.119
H 2.360 -0.439 -2.244
H 3.118 -0.401 -0.649
H 3.549 0.813 -1.855
H 1.332 1.801 -1.771
H 1.169 -1.570 -0.502
H -0.866 -2.607 0.384
H -3.186 -2.479 0.989
H -3.259 -1.212 2.211
H -4.084 -0.993 0.675
H -2.735 1.227 0.622
H -0.688 2.277 -0.252

Saddle point (Å), 40 kcal/mol above the start
C 2.755 0.164 -1.403
C 1.648 1.091 -0.913
N 2.035 2.232 -0.217
N 2.566 1.593 1.485
N 2.867 1.674 2.541
C 0.379 0.400 -0.447
C 0.260 -0.985 -0.385
C -0.908 -1.577 0.096
C -1.986 -0.805 0.510
C -3.242 -1.436 1.041
C -1.866 0.586 0.435
C -0.704 1.179 -0.027
H 2.414 -0.510 -2.187
H 3.118 -0.436 -0.568
H 3.580 0.765 -1.776
H 1.376 1.787 -1.758
H 1.075 -1.619 -0.704
H -0.974 -2.656 0.146
H -3.249 -2.509 0.857
H -3.332 -1.279 2.115
H -4.125 -1.005 0.572
H -2.697 1.208 0.746
H -0.612 2.256 -0.058

Product (Å), -58 kcal/mol from the start
C 2.615 0.285 -1.702
C 1.482 1.130 -1.185
N 1.461 2.407 -1.251
N 2.514 0.735 1.970
N 1.928 1.136 2.807
C 0.333 0.437 -0.547
C 0.309 -0.946 -0.389
C -0.775 -1.573 0.222
C -1.856 -0.837 0.692
C -3.028 -1.507 1.351
C -1.826 0.553 0.535
C -0.754 1.182 -0.074
H 2.254 -0.462 -2.408
H 3.098 -0.246 -0.881
H 3.354 0.910 -2.197
H 2.306 2.749 -1.703
H 1.132 -1.551 -0.739
H -0.776 -2.650 0.331
H -2.952 -2.589 1.275
H -3.085 -1.247 2.408
H -3.963 -1.198 0.885
H -2.660 1.144 0.891
H -0.733 2.255 -0.195

Changing bonds at start, saddle and product (Å; atoms numbered as listed): C2-H16 1.09, 1.13, 1.89; N3-N4 1.23, 1.89, 3.78; N3-H16 2.03, 1.73, 1.02